Computed barriers and reaction energies (gas phase, electronic energies; relative to separate molecules; products in contact; closed-shell steps only; machine-learned potential, ±4 kJ/mol)

NCS[C:3]1=CN1.c1nc([S:2][CH3:1])cs1>>NCS[C:3]1([CH3:1])C=[NH+]1.c1nc([S-:2])cs1
broken C1–S2; formed C1–C3
activation energy 295 kJ/mol, energy change -8 kJ/mol